Calculated relative energies of isomers, kJ/mol (gas phase, no zero-point energy; best shapes found; ±2 kJ/mol)

C=C(/C=N/CC)ON  0
C=C1ONC1NCC  32
CCN1C=C(ON)C1  88

---

C/C=C(/C)C(ON)=C(C)C  0
C/C=C(/C)C1(C(C)C)NO1  2
C=C/C(C)=C(/ON)C(C)C  12
CC1=CCC1(ON)C(C)C  33

---

CC/N=C(\Br)C(C)C  0
CC(C)/C=N/CCBr  28
CCNC(Br)=C(C)C  41

---

CC(F)(Cl)CCl  0
C[C@H](Cl)[C@@H](F)Cl  13
CCC(F)(Cl)Cl  15
CC(F)C(Cl)Cl  22

---

CCC(=S)CNC  0
C=C(CC)SNC  25
CCC1(C)CNS1  33

---

C=CC(C=N)SN  0
C=CC1CNNS1  50
C=C/C=C/NNS  104